Isomers by computed energy, kJ/mol (gas phase, no zero-point energy; best shapes found; from a machine-learned potential, ±2 kJ/mol)

CC(=S)/C(C)=C\N < C/C=C/NC(C)=S < C/C(S)=C(/C)C=N < C/C(S)=C(\C)C=N < CC1=CNC1(C)S < C[C@@H]1C=[NH+][C@@]1(C)[S-]
0, 3, 40, 41, 116, 188

---

O=C(Br)C(S)Br < OC(Br)C(=S)Br < O/C=C(/Br)SBr < S[C@@]1(Br)O[C@@H]1Br
0, 37, 40, 132

---

C/N=C/C=C\O < C=N[C@H]1C[C@@H]1O < CN1[C@@H]2C(O)[C@H]21
0, 64, 217

---

CC1C=CP(C)C1 < CCC1=CP(C)C1 < CC=C=CP(C)C
0, 63, 110

---

C=CN=C=O < C1#[N+][CH-]CO1 < [C]1CO[C]N1
0, 236, 311

---

C=C(C=O)/C(=C/N)CO < C/C(C=O)=C(\C=N)CO < NC1CC(C=O)=C1CO < N[C@@H]1CC2=C1CO[C@H]2O < O=C[C@@H]1C[C@H]2N[C@@]12CO
0, 13, 53, 103, 104